Calculated relative energies of isomers, kJ/mol (gas phase, no zero-point energy; best shapes found; machine-learned potential, ±2 kJ/mol)

CNC(=O)C(C)CO  0
C/N=C(/O)C(C)CO  70
CN[C@]1(O)OC[C@H]1C  113
CN[C@]1(O)C[C@@H]1CO  165

Nc1ccc(CC(O)Cl)cc1  0
NC1=C[C@H](Cl)[C@H](CC=O)C=C1  112
N=C1C=CC(CC(O)Cl)=CC1  116

C=CO[C@H]1ON=C1[C@@H](C)Cl  0
C=CO/C=C(/N=O)C(C)Cl  3
CC(Cl)C1=CON1CC=O  5

CC1CCC=NCC1  0
[C-]#[N+]CCC(C)CC  57
C=CNCCC(=C)C  78
C=NCCCC(=C)C  81
CC1CC[C]NCC1  146